Calculated barriers (gas phase, no zero-point energy; closed-shell steps only; from a machine-learned potential)

reaction, barrier (kJ/mol)
O[C@H]1C=C[C@@H](C(F)F)C=C1>>O[C@@H]1[C@@H]2C=C(C(F)F)C[C@H]12,252 ± 3
O[C@H]1C=C[C@@H](C(F)F)C=C1>>FC(F)[C@@H]1C=C[C@@H]2O[C@@H]2C1,313 ± 3
O[C@H]1C=C[C@@H](C(F)F)C=C1>>C=CC(/C=C\C=O)C(F)F,327 ± 9
O[C@H]1C=C[C@@H](C(F)F)C=C1>>OC1=CCC(C(F)F)C=C1,479 ± 9
C#CC1=CNNC2=C1C2=O>>C#C/C(C=N)=C1/C(=N)C1=O,67 ± 3
C#CC1=CNNC2=C1C2=O>>C#CC1C=[NH+]N=C2C([O-])=C21,227 ± 3
C#CC1=CNNC2=C1C2=O>>C#CC1=C2C(=O)C2NN=C1,235 ± 3
C#CC1=CNNC2=C1C2=O>>C=C=C1C=NNC2=C1C2=O,346 ± 3
CCN(C[SiH3])/C(N)=C/Cl>>CCN1C[SiH2][C@@H](Cl)[C@@H]1N,158 ± 3
CCN(C[SiH3])/C(N)=C/Cl>>CC[NH+](C[SiH3])/C([NH-])=C/Cl,198 ± 3
CCN(C[SiH3])/C(N)=C/Cl>>CCN(C[SiH3])C(=N)CCl,214 ± 3
CCN(C[SiH3])/C(N)=C/Cl>>C=C.N/C(CCl)=N/C[SiH3],216 ± 3
CCN(C[SiH3])/C(N)=C/Cl>>CC[NH+](C[SiH2-])/C(N)=C/Cl,236 ± 3